Computed activation energies (gas phase, no zero-point energy; machine-learned potential)

# O=NC(=O)OC(=O)C1CS1

| product | barrier (kcal/mol) |
|---|---|
| O=C=O.O=NC(=O)C1CS1 | 26 ± 1 |
| C=C(S)C(=O)OC(=O)N=O | 61 ± 2 |
| O=NC(=O)O/C(O)=C1\CS1 | 80 ± 2 |